Calculated relative energies of isomers, kcal/mol (electronic energies, gas phase; best shapes found; ±0.6 kcal/mol)

O=C1CCOCC1Cl < C[C@H]1OC[C@@H](Cl)C1=O < C=COCC(Cl)C=O < ClC1=COCCOC1 < C=COC/C(Cl)=C\O
0.0, 1.6, 22.7, 25.5, 28.0

C/C=C(/CCC)C(=O)O[SiH3] < C/C=C(\O[SiH3])C(=O)CCC < C/C=C(/O[SiH3])C(=O)CCC < C/C=C1\OC1(CCC)O[SiH3]
0.0, 11.0, 16.6, 42.5

CC/C(=C/CBr)C1CC1 < C=CC(Br)(CC)C1CC1 < C=CC[C@@]1(CC)C[C@H]1Br < CC[C@]1(C2CC2)C[C@H]1Br
0.0, 0.2, 1.5, 8.0

C/C(=N\C1CC1)C1CCC1 < C=C(NC1CC1)C1CCC1 < C=CCN1CC1C1CCC1 < C1CC(CCN=C2CC2)C1 < C1CC(C2CN2C2CC2)C1 < C=[N+]([CH-]C1CCC1)C1CC1
0.0, 4.0, 14.9, 16.6, 19.6, 41.6

CC1=C(F)C=C=CCN1 < C=CC1=CC1(F)C(C)=N < CC1NCC#CC=C1F < C[C@H]1N[C@H]2C=C2C=C1F
0.0, 6.0, 16.8, 17.5

C=C=C(C=O)[SiH2]C < C=C/C(C=O)=[SiH]/C < C#C/C(=C\O)[SiH2]C < C=C1OC=C1[SiH2]C < C=C1/C(=C/O)[SiH]1C
0.0, 6.4, 6.8, 16.1, 19.6